[R]CC(=O)C(=O)CC#N ([1,3] hydrogen shift): computed barriers for 5 substituents R (gas phase, no zero-point energy; closed-shell steps only; lowest routes found; ±0.6 kcal/mol)

R = mercapto: N#CCC(=O)C(=O)CS → N#C/C=C(\O)C(=O)CS

barrier, reaction energy (kcal/mol)
- trifluoromethoxy  69.8  -0.2
- 2-oxopropyl  71.4  3.5
- H  68.6  -1.3
- amino  68.2  -1.3
- mercapto  70.3  -0.1